[3+2] cycloaddition, calculated (electronic energies, gas phase; relative to separate molecules; machine-learned potential)

reaction energy, barrier in kJ/mol
C=CC(=O)OC.C=[O+][O-]>>C=CC1(OC)OCOO1  -156 ± 2  -2 ± 2
COC(=O)/C=C\O.O=[O+][O-]>>COC(=O)[C@H]1OOO[C@H]1O  -192 ± 2  20 ± 2
COC(=O)/C=C\C#N.O=[O+][O-]>>COC(=O)[C@H]1OOO[C@H]1C#N  -194 ± 3  28 ± 3
C=[N+]=[N-].COC(=O)/C=C\C(=O)O>>COC(=O)[C@H]1N=NC[C@H]1C(=O)O  -147 ± 4  40 ± 4
C=CC(=O)OC.[N-]=[N+]=N>>COC(=O)C1CNN=N1  -91 ± 3  71 ± 3
C=CC(=O)OC.[N-]=[N+]=N>>COC(=O)C1CN=NN1  -98 ± 3  82 ± 3
C=[N+](C)[O-].COC(=O)/C=C/C(N)=O>>COC1(/C=C/C(N)=O)OCN(C)O1  -8 ± 4  94 ± 4
COC/C=C\C(=O)OC.[N-]=[N+]=N>>COC[C@H]1N=NN[C@H]1C(=O)OC  -99 ± 4  100 ± 4
COC(=O)/C=C/B(O)O.O=[O+][O-]>>COC1(/C=C/B(O)O)OOOO1  87 ± 4  148 ± 4